Calculated reactions, lowest barriers found (gas phase, electronic energies; relative to separate molecules; products apart, ions in contact; machine-learned potential)

reaction, barrier, reaction energy (kcal/mol)
CO[C@H]1C=C[C@@H]1C=S >> CO/C=C/C=C/C=S  18.0 ± 0.6  -20.1 ± 0.6
CO[C@H]1C=C[C@@H]1C=S >> CO/C=C\C=C/C=S  34.5 ± 0.6  -18.1 ± 0.6
CO[C@H]1C=C[C@@H]1C=S >> COC1=C[C@@H]2SC[C@H]12  51.0 ± 0.6  -8.5 ± 0.6
CO[C@H]1C=C[C@@H]1C=S >> C=O.S=CC1C=CC1  51.2 ± 0.6  +11.2 ± 0.6
C/N=N/CS.CNC(=O)P >> C/N=[NH+]/CS.CNC([O-])=P  27.7 ± 2.1  +24.1 ± 2.1
C/N=N/CS.CNC(=O)P >> CNC(O)(P)N(C)/N=C\S  40.2 ± 0.7  +3.9 ± 0.7
C/N=N/CS.CNC(=O)P >> C/N=C(\[O-])P.C/[NH+]=N/CS  46.0 ± 0.7  +40.1 ± 0.7
C/N=C(\C)C(O)(O)CN >> C/N=C(\C)C(=O)CN.O  43.7 ± 0.6  +11.7 ± 0.6
C/N=C(\C)C(O)(O)CN >> C=N.CNC(C)=C(O)O  52.0 ± 0.6  +32.8 ± 0.6
C/N=C(\C)C(O)(O)CN >> C/N=C(C)/C(O)=C/N.O  70.2 ± 0.6  +10.1 ± 0.6
C/N=C(\C)C(O)(O)CN >> C/C=N\C.NCC(=O)O  88.0 ± 0.7  +7.7 ± 0.6
COC(O)=C=CCO >> CO.O=C=C=CCO  47.5 ± 0.3  +12.4 ± 0.3
COC(O)=C=CCO >> C#CC(O)OC.C=O  52.1 ± 0.3  +23.4 ± 0.3
COC(O)=C=CCO >> C=O.OC#CCCO  56.6 ± 0.3  +22.3 ± 0.3
COC(O)=C=CCO >> C.O=C(O)C#CCO  60.7 ± 2.0  -13.8 ± 0.3